Calculated reaction energies (gas phase, no zero-point energy; products apart; closed-shell steps only; machine-learned potential)

product, reaction energy (kcal/mol)

Start: CCSC(C)S/C=C/O
C=CSCC.OCC=S	23.9 ± 0.6
CCSC(C)SCC=O	-7.6 ± 0.6  ([1,3] hydrogen shift)
Start: CNC(C)=C=C=NC#N
C/N=C(\C)C=C=NC#N	-1.1 ± 0.6  ([1,3] hydrogen shift)
C=C(C#CNC#N)NC	15.9 ± 0.6  ([1,5] hydrogen shift)
C/N=C(/C)C#CNC#N	11.2 ± 0.6  ([1,5] hydrogen shift)
Start: BC1=CCO1
C=CC1=[O+][BH2-]1	-19.7 ± 0.3  ([1,4] shift of a group)
[BH2-]=C1CC=[O+]1	26.9 ± 0.4  ([1,2] hydrogen shift)
BC#C.C=O	15.3 ± 0.3  (retro-[2+2] cycloaddition)
Start: CC(SSSN)C(=N)O
CC(SSSN)C(N)=O	-12.1 ± 0.6  ([1,3] hydrogen shift)
CC(SS(N)=S)C(=N)O	17.5 ± 0.6  ([1,2] shift of a group)
CC(C#N)SSSN.O	11.4 ± 0.6  (loss of water)
C/C(SSSN)=C(/N)O	6.4 ± 0.6
CC(=C=N)SSSN.O	32.5 ± 0.7  (loss of water)
CCSSSN.N=C=O	4.2 ± 0.6  (loss of isocyanic acid)
Start: C=C1N=NC(OC)=NC1=O
C=C=N/N=C(\N=C=O)OC	7.7 ± 0.7  (ring opening)
Start: C=C(C)C(=O)C(=C)O
C=C(C)C1(O)CC1=O	33.7 ± 0.3
C=C(C)C1(O)OC1=C	32.9 ± 0.3
C=C1OC(C)(C)C1=O	8.7 ± 0.3
C=C(C)C(=O)C(C)=O	-4.6 ± 0.3  ([1,3] hydrogen shift)
C=C(C)C=O.C=C=O	21.8 ± 0.3  (loss of ketene)
Start: O=c1nno[nH]1
N#N.O=C=[NH+][O-]	-7.5 ± 0.5  (retro-[3+2] cycloaddition)
N#[N+][O-].N=C=O	-37.2 ± 0.5  (retro-[3+2] cycloaddition)
Oc1nnon1	-9.1 ± 0.4  ([1,3] hydrogen shift)
Start: CN(C)C1COCCO1
C1=COCCO1.CNC	18.2 ± 0.6  (loss of dimethylamine)
C[NH+](C)C1[CH-]OCCO1	67.7 ± 0.6  ([1,3] hydrogen shift)
CN(C)CC1OCCO1	-1.9 ± 0.6
C=COCC(O)N(C)C	4.0 ± 0.6
CC(OCC=O)N(C)C	-1.3 ± 0.6
C=C(OCCO)N(C)C	3.4 ± 0.6
C/N=C/COCCOC	13.3 ± 0.6
Start: CC1=CCC=C(Cl)O1
C#CC.C=CC(=O)Cl	35.7 ± 0.6  (retro-[4+2] cycloaddition)
C[C@@]12CC=C[C@]1(Cl)O2	10.0 ± 0.6
C[C@@]12C=CC[C@]1(Cl)O2	9.4 ± 0.6
C=C=CC/C=C(\O)Cl	30.9 ± 0.6
C=C1O[C@@H](Cl)[C@H]2C[C@@H]12	11.1 ± 0.6
Start: NCOC#CC1(C(=O)O)CC1
NCOC=C=C1CC1.O=C=O	4.5 ± 0.8  (loss of carbon dioxide)
Start: CP(C)[C@@]1(C)N[C@@H]1P
CP(C)C(C)(N)C=P	-11.2 ± 0.6
C/C(=[NH+]/[CH-]P)P(C)C	15.8 ± 0.6  (ring opening)
C/C(=C\P)NP(C)C	-22.1 ± 0.6
CP(C)C(C)(P)C=N	-15.4 ± 0.6
C/C(=N/CP)P(C)C	-7.6 ± 0.6
Start: CC1C(=O)N1C
C/N=C1\OC1C	5.3 ± 0.4  ([1,3] shift of a group)
C=C/C(O)=N/C	-17.1 ± 0.4
C=N/C(O)=C/C	-10.8 ± 0.4
C=C/C(O)=N\C	-17.8 ± 0.4
C/N=C(\C)C=O	-17.5 ± 0.4